Calculated barriers (electronic energies, gas phase; relative to separate molecules; closed-shell steps only)

From CCC1=C(CC)N(C)S1

| product | barrier (kcal/mol) |
|---|---|
| CCC(=S)/C(CC)=N/C | 24 ± 2 |
| C/C=C/C(CC)=[N+](/C)[S-] | 64 ± 1 |
| C/C=C(\NC)C(=S)CC | 73 ± 1 |

From CC1OC=NO1

| product | barrier (kcal/mol) |
|---|---|
| C=CO/N=C\O | 42 ± 1 |
| CC=O.N=C=O | 42 ± 1 |
| CC1ON1C=O | 51 ± 1 |
| C=CO/C=N\O | 62 ± 1 |
| CC1O[C]NO1 | 64 ± 1 |
| C=NOC(C)=O | 70 ± 1 |

From BrC#CC1CC1.CCC(N)P

| product | barrier (kcal/mol) |
|---|---|
| CC[C@H](N)PC[C@@H](C)C#CBr | 72 ± 2 |

From C=C=C(F)/C(C)=C(/C)CC

| product | barrier (kcal/mol) |
|---|---|
| C=C(C)/C(C)=C(/F)C(=C)C | 61 ± 1 |

From C=C(Br)/C=N/N

| product | barrier (kcal/mol) |
|---|---|
| NN1C=C(Br)C1 | 45 ± 1 |
| Br.C=C=CN=N | 53 ± 1 |
| C=C(Br)C#N.N | 58 ± 1 |

From C=CC(=C)C1=CC/1=N\[SiH3]

| product | barrier (kcal/mol) |
|---|---|
| C=CC(=C)C1=C(N=[SiH2])C1 | 66 ± 1 |

From C/C=N/N=C1\OC1(O)[SiH3]

| product | barrier (kcal/mol) |
|---|---|
| C/C=N/NC(=O)C(=O)[SiH3] | 5 ± 1 |
| C/C=N/N=C(\O)C(=O)[SiH3] | 13 ± 1 |

From CC(C)[C@H](N)[C@H]1C[C@H]1C

| product | barrier (kcal/mol) |
|---|---|
| CC(C)=CC(N)C(C)C | 76 ± 1 |
| C/C=C(/C)C(N)C(C)C | 77 ± 2 |
| C=CCCC(N)C(C)C | 77 ± 2 |
| CCC.C[C@@H]1C[C@@H]1C=N | 101 ± 1 |

From O/C=C(\O)CC(O)S

| product | barrier (kcal/mol) |
|---|---|
| O.O/C=C(\O)CC=S | 40 ± 1 |
| C=C(O)CO.O=CS | 43 ± 1 |
| O=CC/C(O)=C/O.S | 47 ± 1 |
| C=C(O)CO.OC=S | 48 ± 1 |
| C/C(O)=C/O.OC=S | 85 ± 1 |

From COC1COCCNN1

| product | barrier (kcal/mol) |
|---|---|
| C1=[NH+][N-]CCOC1.CO | 56 ± 1 |
| C1=NNCCOC1.CO | 58 ± 1 |
| COC(N)COCC=N | 71 ± 1 |
| C=CNNC(CO)OC | 85 ± 1 |

From C[C@H]1CSS[C@]1(C)F

| product | barrier (kcal/mol) |
|---|---|
| C=C1SSCC1C.F | 51 ± 1 |
| CC1=C(C)SSC1.F | 57 ± 1 |
| C/C(F)=C(/C)CSS | 64 ± 2 |
| C[C@@H](C=S)[C@@](C)(F)S | 79 ± 2 |

From CN(C)C1=CCCOO1

| product | barrier (kcal/mol) |
|---|---|
| C=CC(=O)N(C)C.C=O | 9 ± 1 |